Isomers, calculated energies in kcal/mol (gas phase, electronic energies; best shapes found; from a machine-learned potential)

isomer,energy
C/N=C(\OC(=O)C#N)C(N)=S,0.0
C/N=C(\N)C(=O)OC(=S)C#N,9.7 ± 0.8
C/N=C(\[O-])C(=[NH2+])SC(=O)C#N,20.6 ± 0.8
CN1C(=O)C1(N)SC(=O)C#N,31.0 ± 0.8

isomer,energy
C=NCOC(C)(O)O,0.0
CC(=O)OCN(C)O,16.7 ± 0.6
CC(=O)ON(C)CO,17.4 ± 0.6
CN1COC(C)(O)O1,22.6 ± 0.6
C=C(O)ON(C)CO,41.4 ± 0.6

isomer,energy
CC(O)CC=O,0.0
C/C(O)=C/CO,6.0 ± 0.2
C[C@H](O)[C@H]1CO1,22.6 ± 0.2

isomer,energy
C=CC(O)Cc1ccncc1,0.0
O[C@H]1CC2=C[C@H]3C[C@@H]1[C@@H]2C=N3,23.8 ± 0.8
O[C@H]1CC2=C[C@@H]3N=C[C@H]2C[C@H]13,53.6 ± 0.8

isomer,energy
N#CCOC=N,0.0
C=C=NNC=O,30.5 ± 0.4
N=NC1=COC1,56.0 ± 0.4
OCC1=NN=C1,71.4 ± 0.4
C1OC2NN=C12,88.7 ± 0.4

isomer,energy
C=C(CBr)C(C)N,0.0
C[C@H]1C[C@@]1(N)CBr,4.1 ± 0.5
CC(N)C1(Br)CC1,5.9 ± 0.5
C[C@H]1N[C@@]1(C)CBr,6.5 ± 0.5
C[C@H]1N[C@]1(C)CBr,7.4 ± 0.5